Computed reactions, easiest found (electronic energies, gas phase; relative to separate molecules; ±0.8 kcal/mol)

reaction, barrier, reaction energy (kcal/mol)
O[C@H]1C[C@@H](F)O1.S/C=C\OCCl>>F[C@@H]1C[C@H](O[C@H](CS)OCCl)O1  39  -22